Calculated relative energies of isomers, kcal/mol (gas phase, electronic energies; best shapes found)

C=NC(Cl)=C(C)C < CC1(C)CN=C1Cl < C=C(C)C/N=C/Cl < CC(C)(Cl)C1=NC1 < C[C@]12CN[C@@]1(Cl)C2 < CC1(C)C=[NH+][C-]1Cl
0.0, 2.6 ± 0.5, 4.3 ± 0.5, 17.9 ± 0.5, 22.0 ± 0.5, 45.3 ± 0.5

---

CC#CC1=CCC=C1 < CC#CC1C=CC=C1 < CC#C/C=C1\C=CC1 < CC#C[C@H]1[C@@H]2C=C[C@H]12
0.0, 6.3 ± 0.3, 28.3 ± 0.3, 49.7 ± 0.3

---

CC/N=C(\C)[SiH](S)CN < CCN1[C@H](C)[Si@@]1(S)CN < CCN/C(C)=[Si](/S)CN
0.0, 6.5 ± 0.6, 22.3 ± 0.6

---

O=C(S)/C=C(\O)Cc1ccco1 < O=C(/C=C(\O)S)Cc1ccco1 < O=C(CC(O)=S)Cc1ccco1
0.0, 5.7 ± 0.8, 6.4 ± 0.8